Computed reactions, easiest found (gas phase, electronic energies)

From CN1CC2=NCC21
→ C=NC1=CN(C)C1: energy change -31.5 ± 0.5 kcal/mol, Ea = 19.4 ± 0.5 kcal/mol
→ C=CN(C)CC#N: energy change -63.7 ± 0.5 kcal/mol, Ea = 36.7 ± 2.1 kcal/mol